Calculated reaction path (electronic energies, gas phase; machine-learned potential, ±0.7 kcal/mol)

C=C(O)/N=C1/CCCC1=S → OC1=NC2=C(CCC2)SC1 (ring closure (ring of 6))

Start (Å)
C 2.693 0.694 0.951
C 2.230 -0.493 0.565
O 2.749 -1.655 1.036
N 1.294 -0.688 -0.467
C 0.084 -0.307 -0.372
C -0.855 -0.343 -1.559
C -2.230 0.031 -0.995
C -1.897 0.925 0.209
C -0.691 0.245 0.797
S -0.440 -0.090 2.357
H 3.509 0.753 1.654
H 2.253 1.597 0.560
H 2.407 -2.370 0.493
H -0.514 0.408 -2.275
H -0.821 -1.308 -2.060
H -2.749 -0.861 -0.643
H -2.866 0.527 -1.724
H -2.697 1.040 0.933
H -1.596 1.918 -0.143

Saddle point (Å), 17.9 kcal/mol above the start
C 2.377 0.762 1.165
C 2.106 -0.498 0.619
O 2.636 -1.573 1.203
N 1.352 -0.643 -0.488
C 0.054 -0.494 -0.451
C -0.799 -0.357 -1.683
C -2.159 0.071 -1.118
C -1.818 0.798 0.193
C -0.637 -0.007 0.699
S 0.240 0.180 2.097
H 2.921 0.834 2.092
H 2.224 1.637 0.557
H 2.213 -2.351 0.819
H -0.363 0.415 -2.321
H -0.830 -1.280 -2.258
H -2.756 -0.812 -0.891
H -2.725 0.691 -1.810
H -2.645 0.813 0.897
H -1.527 1.835 -0.005

Product (Å), -33.6 kcal/mol from the start
C 1.930 0.414 1.483
C 2.026 -0.778 0.576
O 3.122 -1.529 0.789
N 1.201 -1.087 -0.344
C 0.028 -0.336 -0.424
C -0.816 -0.283 -1.665
C -2.169 0.220 -1.130
C -1.861 0.948 0.197
C -0.539 0.351 0.585
S 0.248 0.549 2.126
H 2.607 0.306 2.324
H 2.182 1.318 0.925
H 3.072 -2.260 0.160
H -0.382 0.408 -2.393
H -0.885 -1.258 -2.147
H -2.808 -0.637 -0.920
H -2.693 0.859 -1.839
H -2.634 0.785 0.947
H -1.766 2.028 0.063

Bond lengths, start to saddle to product (Å; atoms in order): C1-S10 3.52, 2.40, 1.81